Isomers by computed energy, kcal/mol (electronic energies, gas phase; best shapes found; ±0.5 kcal/mol)

| isomer | energy |
|---|---|
| C1=N[C@@H]2C[C@H]1CN2 | 0.0 |
| C1=CNCCC=N1 | 5.5 |
| C1=NCC=NCC1 | 9.4 |
| C=C/C=N/CC=N | 16.1 |
| C1=CN2CC2NC1 | 25.5 |